Loss of ketene: 6 computed examples (electronic energies, gas phase; closed-shell steps only; ±0.6 kcal/mol)

barrier in kcal/mol
C=C(O)OC1NBCO1 → C=C=O.O=CNBCO: 37.2
C=C(O)C(C)C#N → C=C=O.CCC#N: 96.1
C=C(O)OC1NBCO1 → C=C=O.OC1NBCO1: 46.4
C=COC/C(C)=N\CC → C=C(C)NCC.C=C=O: 61.5
C=C(O)C(C)C#N → C=C=O.CC=C=N: 57.1
C#CN(CO)CC=O → C=C=NCO.C=C=O: 63.7